Calculated reactions, lowest barriers found (electronic energies, gas phase; products apart; machine-learned potential, ±0.8 kcal/mol)

reaction, reaction energy, barrier (kcal/mol)
C=C(C[C@@H](C)[C@H]1CN1)[C@@H](O)S >> C=C(C=S)C[C@@H](C)[C@H]1CN1.O  7  43
C=C(C[C@@H](C)[C@H]1CN1)[C@@H](O)S >> C=C(C=O)C[C@@H](C)[C@H]1CN1.S  7  46
C=C(C[C@@H](C)[C@H]1CN1)[C@@H](O)S >> C=C(C/C(C)=C\CN)C(O)S  -13  72
C=C(C[C@@H](C)[C@H]1CN1)[C@@H](O)S >> C=CC[C@@H](C)[C@H]1CN1.OC=S  11  73